Computed activation energies (gas phase, electronic energies; ±3 kJ/mol)

From C/N=N/C1=C(C)OCN1

| product | barrier (kJ/mol) | kind |
|---|---|---|
| C=[NH+]C(/N=N/C)=C(/C)[O-] | 78 | ring opening |
| C=C1OCN/C1=N/NC | 133 | [1,5] hydrogen shift |
| CN1N=C2NCOC21C | 187 | ring closure (ring of 4) |
| C=NNC1=C(C)OCN1 | 284 | [1,3] hydrogen shift |

From CS/N=N/C=C\S

| product | barrier (kJ/mol) | kind |
|---|---|---|
| CSN/N=C\C=S | 42 | [1,5] hydrogen shift |
| CS/N=[NH+]/C=C\[S-] | 73 | [1,4] hydrogen shift |
| CSNN=C=CS | 295 | [1,3] hydrogen shift |